Isomers, calculated energies in kcal/mol (gas phase, no zero-point energy; best shapes found; from a machine-learned potential, ±0.5 kcal/mol)

| isomer | energy |
|---|---|
| CC(=O)CCNC(C)=O | 0.0 |
| CC1=NCCC(C)(O)O1 | 9.0 |
| C=C(O)CCNC(C)=O | 14.3 |
| CC(=O)N1CCC1(C)O | 16.0 |

---

| isomer | energy |
|---|---|
| COCNC(C)=O | 0.0 |
| CC1(O)COCN1 | 8.1 |
| COC/N=C(\C)O | 14.6 |
| COCOC(C)=N | 15.7 |
| C=C(O)NCOC | 25.5 |

---

| isomer | energy |
|---|---|
| C#CCC(=O)NC | 0.0 |
| C#CC/C(O)=N\C | 16.4 |
| C#C/C=C(/O)NC | 19.4 |

---

| isomer | energy |
|---|---|
| CNC(=O)COc1ccccc1 | 0.0 |
| CN1C(=O)COC12C=CC=CC2 | 18.0 |
| C/N=C1/CO[C@H]2C=CC=C[C@@H]2O1 | 45.7 |